Substituent effects on [R]c1ccco1 with acetic acid (addition), calculated (electronic energies, gas phase; relative to separate molecules; lowest routes found; from a machine-learned potential, ±3 kJ/mol)

R = fluoromethyl: CC(=O)O.FCc1ccco1 → CC(=O)OC1(CF)CC=CO1

| R | barrier (kJ/mol) | reaction energy (kJ/mol) |
|---|---|---|
| chloromethyl | 148 | -2 |
| methoxymethyl | 151 | -1 |
| isopropenyl | 152 | 24 |
| fluoromethyl | 158 | 1 |
| trimethylsilyl | 160 | 26 |